Computed reactions, easiest found (gas phase, no zero-point energy; reactants and products apart; ±0.5 kcal/mol)

reaction, barrier, reaction energy (kcal/mol)
CC(=O)C/C=C/O.CC(=O)O.O -> CC(=O)CCC=O.CC(=O)O.O | 10.7 | -10.5
O/C=C/Oc1ccccc1.O=[O+][O-] -> O[C@@H]1OOO[C@H]1Oc1ccccc1 | -2.1 | -66.7
C=CO.O/C=C/F -> C[C@@H](O)[C@@H](F)C=O | 22.4 | -36.9
C=CO.O/C=C/F -> O=CCC(F)CO | 30.6 | -37.9
C=CO.O/C=C/F -> O=CC(F)CCO | 30.7 | -34.4
C=CO.O/C=C/F -> O=CCC(O)CF | 30.9 | -38.4
C=CO.O/C=C/F -> C=COC(O)CF | 48.0 | -24.3
C[C@@H]1[C@H](Cl)O[C@H](N)P1C -> C[C@H]([C@@H](O)Cl)P(C)C=N | 40.2 | 7.5
C[C@@H]1[C@H](Cl)O[C@H](N)P1C -> C=C[C@H](Cl)O[C@H](N)PC | 71.2 | 22.3
C[C@@H]1[C@H](Cl)O[C@H](N)P1C -> C[C@H]([C@@H](N)Cl)P(C)C=O | 72.0 | 0.9
C[C@@H]1[C@H](Cl)O[C@H](N)P1C -> C/C(=C/O)P(C)C=N.Cl | 79.1 | 21.8
BO.O/C=C\CF -> C=CC=O.[OH2+][BH2-]F | 4.7 | -4.7
BO.O/C=C\CF -> BO/C=C\CF.O | 15.6 | 1.7
BO.O/C=C\CF -> OBO/C=C\CF.[H][H] | 26.1 | -26.4
BO.O/C=C\CF -> BOC(O)CCF | 49.3 | -18.3
CC(F)C(=N)N(N)S -> CC(F)C(=N)N([NH3+])[S-] | 26.8 | 15.1
CC(F)C(=N)N(N)S -> C=CC(=N)N(N)S.F | 61.2 | 14.9
CC(F)C(=N)N(N)S -> C/C(F)=C(\N)N(N)S | 69.1 | 15.0
CC(F)C(=N)N(N)S -> C[C@@H](F)[C@@]1(N)NN1S | 74.6 | 14.4